Calculated reaction energies (gas phase, electronic energies; reactants and products apart)

C[SiH:1](C)OC(=O)C=[C:2]=[C:3]=O → C[Si:1]1(C)OC(=O)C=[C:2]1[CH:3]=O (rearrangement): broken Si1-H4; formed Si1-C2, C3-H4; reaction energy -178 ± 3 kJ/mol

C[SiH:1](C)OC(=O)[CH:2]=[C:3]=C=O → C[Si:1]1(C)OC(=O)[CH2:2][C:3]1=C=O (rearrangement): broken Si1-H4; formed Si1-C3, C2-H4; reaction energy -190 ± 3 kJ/mol

C[SiH:1](C)OC(=O)[CH:2]=C=C=[O:3] → C[Si:1]1(C)OC(=O)[CH2:2]C#C[O:3]1 (rearrangement): broken Si1-H4; formed Si1-O3, C2-H4; reaction energy -64 ± 3 kJ/mol

C[SiH:2](OC(=O)[CH:3]=[C:4]=C=O)[CH3:1] → C[Si@H:2]1OC(=O)[C@H:3]([CH3:1])[C:4]1=C=O (rearrangement): broken C1-Si2; formed C1-C3, Si2-C4; reaction energy -144 ± 3 kJ/mol


CC#CC(=[S:1])[CH2:2][CH:3](C)N=[S:4] → CC#CC([S:1][S:4]/N=[CH:3]/C)=[CH2:2] ([3,3] sigmatropic shift): broken C2-C3; formed S1-S4; reaction energy -79 ± 9 kJ/mol

CC(CC(C#[C:1]C)=[S:2])[N:3]=[S:4] → CC1CC2=C=[C:1](C)[S:4][N:3]1[S:2]2 (rearrangement): formed C1-S4, S2-N3; reaction energy -16 ± 9 kJ/mol


FP1CC[CH2:1][CH:2]([Br:3])O1 → FP1CC[CH:1]=[CH:2]O1.[BrH:3] (loss of hydrogen bromide): broken C1-H4, C2-Br3; formed Br3-H4; reaction energy +75 ± 2 kJ/mol

BrC1CC[CH2:3][P:2]([F:1])O1 → BrC1CC[CH:3]=[P:2]O1.[FH:1] (loss of hydrogen fluoride): broken F1-P2, C3-H4; formed F1-H4; reaction energy +169 ± 2 kJ/mol

FP1C[CH2:1][CH2:2][CH:3]([Br:4])O1 → FP1C[CH2:1][CH:3]([CH2:2][Br:4])O1 (rearrangement): broken C1-C2, C3-Br4; formed C1-C3, C2-Br4; reaction energy -10 ± 2 kJ/mol

FP1CC[CH2:1][CH:2](Br)[O:3]1 → FP(CC/[CH:1]=[CH:2]/Br)[OH:3] (rearrangement): broken C1-H4, C2-O3; formed O3-H4; reaction energy +49 ± 2 kJ/mol

F[P:1]1CCC[CH:2](Br)[O:3]1 → F[PH:1]CCC[C:2](Br)=[O:3] (rearrangement): broken P1-O3, C2-H4; formed P1-H4; reaction energy +91 ± 2 kJ/mol

F[P:1]1[CH2:2]CCC(Br)[O:3]1 → F/[P:1]=[CH:2]/CCC(Br)[OH:3] (rearrangement): broken P1-O3, C2-H4; formed O3-H4; reaction energy +145 ± 2 kJ/mol


Cc1ccc[cH:2][cH:1]1.c1c[cH:4][nH][cH:3]1 → CC1=CC=C[C@@H:2]2[C@H:1]1[C@H:4]1C=C[C@@H:3]2N1 ([4+2] cycloaddition): formed C1-C4, C2-C3; reaction energy +118 ± 4 kJ/mol

C[c:2]1cccc[cH:1]1.c1c[cH:4][nH][cH:3]1 → C[C@:2]12C=CC=C[C@H:1]1[C@@H:3]1C=C[C@H:4]2N1 ([4+2] cycloaddition): formed C1-C3, C2-C4; reaction energy +125 ± 4 kJ/mol

Cc1ccc[cH:2][cH:1]1.c1c[cH:4][nH][cH:3]1 → CC1=CC=C[C@H:2]2[C@@H:1]1[C@H:4]1C=C[C@@H:3]2N1 ([4+2] cycloaddition): formed C1-C4, C2-C3; reaction energy +115 ± 4 kJ/mol

Cc1c[cH:2]cc[cH:1]1.c1c[cH:3][cH:4][nH]1 → CC1=C[C@@H:2]2C=C[C@H:1]1[C@H:3]1C=CN[C@@H:4]21 ([4+2] cycloaddition): formed C1-C3, C2-C4; reaction energy +97 ± 4 kJ/mol

C[c:1]1cc[cH:2]cc1.c1c[nH][cH:3]c1 → C[C:1]1([c:3]2ccc[nH]2)C=C[CH2:2]C=C1 (addition): broken C3-H4; formed C1-C3, C2-H4; reaction energy +38 ± 4 kJ/mol

C[c:2]1cccc[cH:1]1.c1cc[nH:3]c1 → C[C@@H:2]1C=CC=C[C@H:1]1[n:3]1cccc1 (addition): broken N3-H4; formed C1-N3, C2-H4; reaction energy +62 ± 4 kJ/mol


C1C[C:2](=[O:1])C[CH:3]=C1[SH:4] → C1C[C@@:2]2([OH:1])C[C@H:3]2C1=[S:4] (rearrangement): broken S4-H5; formed O1-H5, C2-C3; reaction energy +76 ± 2 kJ/mol

O=C1CCC([SH:2])=[CH:1]C1 → O=C1CCC(=[S:2])[CH2:1]C1 ([1,3] hydrogen shift): broken S2-H3; formed C1-H3; reaction energy -6 ± 2 kJ/mol

SC1=C[CH2:2]C(=[O:1])CC1 → SC1=C[CH:2]=C([OH:1])CC1 ([1,3] hydrogen shift): broken C2-H3; formed O1-H3; reaction energy +30 ± 2 kJ/mol

SC1=CCC(=[O:1])[CH2:2]C1 → SC1=CCC([OH:1])=[CH:2]C1 ([1,3] hydrogen shift): broken C2-H3; formed O1-H3; reaction energy +32 ± 2 kJ/mol

O=[C:1]1CC=C(S)[CH2:2][CH2:3]1 → O=[CH:1]C/C=C(/S)[CH:2]=[CH2:3] (rearrangement): broken C1-C3, C2-H4; formed C1-H4; reaction energy +109 ± 2 kJ/mol


C/[CH:2]=[C:3](/O)S.SCC[SH:1] → C[CH2:2][C:3](O)(S)[S:1]CCS (addition): broken S1-H4; formed S1-C3, H4-C2; reaction energy -81 ± 3 kJ/mol


O=[C:2]=NC=[CH2:1] → O=[C:2]1N=C[CH2:1]1 (ring closure (ring of 4)): formed C1-C2; reaction energy +83 ± 1 kJ/mol

C(=[N:3][CH:2]=[CH2:1])=[O:4] → C(#[N:3])[OH:4].[CH:1]#[CH:2] (loss of acetylene): broken C1-H5, C2-N3; formed O4-H5; reaction energy +243 ± 1 kJ/mol

C=[CH:1]N=[C:2]=O → C=[C:1]=N[CH:2]=O ([1,3] hydrogen shift): broken C1-H3; formed C2-H3; reaction energy +105 ± 1 kJ/mol

C=[CH:1][N:2]=C=[O:3] → C=[CH:1][O:3]C#[N:2] ([1,3] shift of a group): broken C1-N2; formed C1-O3; reaction energy +117 ± 1 kJ/mol

O=C=[N:3][CH:2]=[CH2:1] → O=C=[NH:3].[CH:1]#[CH:2] (loss of acetylene): broken C1-H4, C2-N3; formed N3-H4; reaction energy +140 ± 2 kJ/mol


c1cc(N=[N+]=[N-:2])[cH:1]cc1C1CC1 → C1=CC2=NN=[N:2][CH:1]2C=C1C1CC1 (ring closure (ring of 5)): formed C1-N2; reaction energy +102 ± 4 kJ/mol

c1cc(C2CC2)[cH:2][cH:1]c1[N:3]=[N+]=[N-:4] → C1=C(C2CC2)[C@H:2]2[C@H:1]3C(=C1)[N:3]3N=[N:4]2 (rearrangement): formed C1-N3, C2-N4; reaction energy +323 ± 4 kJ/mol